[R]C=CC=C with hydrogen cyanide ([4+2] cycloaddition): calculated barriers for 5 substituents R (gas phase, no zero-point energy; relative to separate molecules; lowest routes found; ±0.02 eV)

R = chloro: C#N.C=C/C=C/Cl → ClC1C=CCN=C1

| R | barrier (eV) | reaction energy (eV) |
|---|---|---|
| H | 1.21 | -1.02 |
| chloro | 1.21 | -1.01 |
| chloromethyl | 1.24 | -0.97 |
| carboxymethyl | 1.22 | -0.98 |
| propynyl | 1.24 | -0.77 |